Lowest calculated barriers found (gas phase, no zero-point energy; products apart; closed-shell steps only; from a machine-learned potential)

CC/C(C)=N\CCSC

| product | barrier (kcal/mol) | reaction energy (kcal/mol) | kind |
|---|---|---|---|
| C=C(CC)NCCSC | 64.6 ± 0.6 | +3.2 ± 0.6 | [1,3] hydrogen shift |
| C=N/C(C)=C/C.CSC | 77.4 ± 0.6 | +25.0 ± 0.6 |  |
| C.C=C(C)/N=C/CSC | 84.8 ± 0.6 | +16.0 ± 0.6 | loss of methane |
| C=C=NCCSC.CC | 107.2 ± 0.6 | +31.2 ± 0.6 | loss of ethane |

C=C(C)[C@]1(F)O[C@H]1C

| product | barrier (kcal/mol) | reaction energy (kcal/mol) | kind |
|---|---|---|---|
| C=C(C)[C-](F)/[O+]=C\C | 58.6 ± 0.6 | +44.9 ± 2.1 | ring opening |
| CC(=O)C(F)=C(C)C | 62.9 ± 0.6 | -20.4 ± 0.6 |  |
| C=C(C)C(F)C(C)=O | 65.4 ± 2.1 | -17.3 ± 0.6 |  |